Addition, calculated reaction energy and barrier (gas phase, no zero-point energy; relative to the pair in contact; closed-shell steps only)

(reaction energy, barrier; kcal/mol)
CC#[O+].CC(=O)OC[Si](C)(C)Cl → CC(=O)/[O+]=C(/C)OC[Si](C)(C)Cl: -3.3 ± 0.8, 2.1 ± 0.8
C=[N+]([O-])[O-].COC(=O)/C=C/P(C)C → CO/C([O-])=C/C(C[N+](=O)[O-])P(C)C: -13.4 ± 0.9, 6.2 ± 0.9
C=CC[Si](C)(C)Cl.O=[N+]=O → C[Si](C)(Cl)C[CH+]CON=O: -43.7 ± 2.1, 8.9 ± 2.1
CC#CC[Si](C)(C)Cl.[F-] → C/C(F)=[C-]/C[Si](C)(C)Cl: 14.5 ± 0.7, 17.9 ± 0.7
C=CC[Si](C)(C)Cl.C[O-] → COC[CH-]C[Si](C)(C)Cl: 17.2 ± 0.6, 18.5 ± 0.6
C=C(C)C[Si](C)(C)Cl.C=[NH2+] → C=C(C[NH2+]C)C[Si](C)(C)Cl: -25.1 ± 0.7, 24.1 ± 0.7
C[Si](C)(Cl)Cc1ccco1.[CH2-]C#N → C[Si](C)(Cl)CC1(CC#N)C=C[CH-]O1: 18.2 ± 1.0, 24.8 ± 1.0
C=C(C)C[Si](C)(C)Cl.C=[NH2+] → C[NH2+]C/C(C)=C/[Si](C)(C)Cl: -17.8 ± 0.7, 26.4 ± 0.7
C=CC[Si](C)(C)Cl.C=[NH2+] → C[NH2+]C/C=C/[Si](C)(C)Cl: -15.3 ± 0.6, 27.5 ± 0.7
C#CC[Si](C)(C)Cl.C[S-] → CS/C=[C-]/C[Si](C)(C)Cl: 16.8 ± 0.6, 30.3 ± 0.6
C[Si](C)(Cl)CCCO.O=[N+]=O → C[Si](C)(Cl)CCCO[N+](=O)O: -0.7 ± 0.8, 41.0 ± 0.8
C=C[O-].C[Si](C)(Cl)CCCO → C[Si](C)(Cl)CCC(O)CC[O-]: -7.8 ± 0.8, 101.7 ± 2.1